Calculated reactions, lowest barriers found (electronic energies, gas phase; reactants and products apart; closed-shell steps only; from a machine-learned potential)

# CN[C@](C#N)(C(C)=S)[C@@H]1OP1

| product | barrier (kJ/mol) | reaction energy (kJ/mol) | kind |
|---|---|---|---|
| CNC(C#N)(/C=[PH+]/[O-])C(C)=S | 176 ± 9 | -23 ± 3 | ring opening |
| CN[C@@]1(C(C)=S)[C]NP2O[C@H]21 | 264 ± 9 | 88 ± 3 |  |

# C/C(C(=N)F)=C(\F)C#CO

| product | barrier (kJ/mol) | reaction energy (kJ/mol) | kind |
|---|---|---|---|
| CC1(C(F)=C=CO)N=C1F | 231 ± 3 | 118 ± 3 |  |
| CC1=C(F)C([C]O)N=C1F | 247 ± 9 | 37 ± 3 |  |
| C[C@]12N[C@@]1(F)C(O)=C=C2F | 253 ± 9 | 158 ± 3 |  |
| C/C(C(=N)F)=C(\F)C=C=O | 267 ± 3 | -135 ± 3 |  |

# CN1CCC(C)(C)CC1

| product | barrier (kJ/mol) | reaction energy (kJ/mol) | kind |
|---|---|---|---|
| CC1N(C)CCC1(C)C | 475 ± 3 | -4 ± 3 |  |

# CC(C)=C1BC1.ClCNC1PS1

| product | barrier (kJ/mol) | reaction energy (kJ/mol) | kind |
|---|---|---|---|
| CC(C)=C1C[BH-]1PS/C=[NH+]/CCl | 149 ± 9 | -47 ± 4 |  |

# CC1=C(N)CS1.NCOCBr

| product | barrier (kJ/mol) | reaction energy (kJ/mol) | kind |
|---|---|---|---|
| C[C@]1(NCOCBr)SC[C@@H]1N | 228 ± 3 | -79 ± 3 | addition |
| C[C@H]1SC[C@]1(N)NCOCBr | 236 ± 3 | -72 ± 3 | addition |

# C=C(/C=C(\C)C(C)(C)O)[SiH2]Cl

| product | barrier (kJ/mol) | reaction energy (kJ/mol) | kind |
|---|---|---|---|
| C=C(/C=C(\C)[SiH2]Cl)C(C)(C)O | 153 ± 3 | -2 ± 3 | [1,5] hydrogen shift |
| CC(C)(O)C1C=C([SiH2]Cl)CC1 | 313 ± 9 | -77 ± 3 |  |
| C=C(/C=C\C)[SiH2]Cl.CC(C)=O | 353 ± 3 | 45 ± 3 | loss of acetone |